Lowest calculated barriers found (gas phase, no zero-point energy; products apart; closed-shell steps only; machine-learned potential, ±0.6 kcal/mol)

**CN[C@H](O)[C@@](C)(O)F**
- CC(O)(F)C=O.CN: ΔE = 21.4 kcal/mol, barrier 44.6 kcal/mol
- CNC(O)C(C)=O.F: ΔE = 12.7 kcal/mol, barrier 47.2 kcal/mol
- C=C(O)C(O)NC.F: ΔE = 26.7 kcal/mol, barrier 55.6 kcal/mol
- C/N=C/C(C)(O)F.O: ΔE = 14.1 kcal/mol, barrier 65.4 kcal/mol
- C/N=C\C(C)(O)F.O: ΔE = 22.0 kcal/mol, barrier 69.5 kcal/mol

**CC1=CO[C@](F)(S)[C@@H]1NN**
- CC1=COC(=S)C1NN.F: ΔE = 5.5 kcal/mol, barrier 37.4 kcal/mol
- C[C@@H](C=O)[C@@H](NN)C(F)=S: ΔE = 3.0 kcal/mol, barrier 38.0 kcal/mol
- C/C(=C/O)C(NN)C(F)=S: ΔE = 6.7 kcal/mol, barrier 39.6 kcal/mol

**CC(O)(COOO)NS**
- CC(=O)COOO.NS: ΔE = 13.7 kcal/mol, barrier 47.1 kcal/mol
- C/C(COOO)=N\S.O: ΔE = 8.4 kcal/mol, barrier 59.1 kcal/mol